Calculated relative energies of isomers, kJ/mol (gas phase, electronic energies; best shapes found; ±3 kJ/mol)

isomer,energy
C[C@@H](O)[C@@]1(Cl)CCC=N1,0
C[C@@H](O)[C@]1(Cl)CCC=N1,1
CC(=O)C(Cl)CCC=N,26
CC(O)/C(Cl)=C/CC=N,80
C[C@@H](O)[C@@H](Cl)[C@@H]1CC=N1,105
C[C@@H]1O[C@@]1(Cl)CCC=N,111

isomer,energy
CC[C@@]1(C)N[C@H](C)CS1,0
C/C=N/C(C)(CC)SC,64
C=CNC(C)(CC)SC,83
C=C[NH+](C)C(C)([S-])CC,202

isomer,energy
CC(=O)NC(N)CO,0
CC(=O)OCC(N)N,13
C[C@@]1(O)N[C@@H](N)CO1,44
CC(N)(O)OCC=N,85

isomer,energy
O[C@@]12CC=N[C@@H]1CC=NC2,0
O[C@@]12C=C[C@@H](N=C1)NCC2,53
N=CCC1(O)C=CC=NC1,58
N=CCC1(O)C=NC=CC1,60
C=CNC1C=NCC(O)=C1,83
N=C[C@@H]1[C@H]2C=CNC[C@@]12O,98
C=C/C=N\CC(=O)CC=N,105
C=NC/C=C\C(=O)CC=N,114